Calculated reactions, lowest barriers found (electronic energies, gas phase; products apart; ±0.6 kcal/mol)

reaction, reaction energy, barrier (kcal/mol)
CC[C@@H](C)O[C@H](O)F -> CCC(C)OC=O.F | -0.4 | 32.0
CC[C@@H](C)O[C@H](O)F -> CCC(C)O.O=CF | +10.6 | 43.9
CC[C@@H](C)O[C@H](O)F -> C=CCC.OC(O)F | +18.8 | 66.7
CC[C@@H](C)O[C@H](O)F -> CCC(C)F.O=CO | +1.5 | 67.9
CC[C@@H](C)O[C@H](O)F -> CCCC.O=C(O)F | -5.2 | 85.3
C/N=C(/N)C(C)CCCl -> CNC(=N)C(C)CCCl | -3.5 | 43.9
C/N=C(/N)C(C)CCCl -> CCCCCl.CN=C=N | +22.0 | 98.8